Calculated relative energies of isomers, eV (gas phase, electronic energies; best shapes found; ±0.03 eV)

| isomer | energy |
|---|---|
| C#CC(=N)CC | 0.00 |
| CCC#CC=N | 0.01 |
| CCC1=C2[CH-][NH+]21 | 4.14 |

| isomer | energy |
|---|---|
| C[C@@H]1[C@H](O)CNC1(C)C | 0.00 |
| CCC(C)(C)NCC=O | 0.42 |
| CC1[C-](O)C[NH2+]C1(C)C | 3.04 |
| C=NC(C)(C)C(C)[CH-][OH2+] | 3.93 |

| isomer | energy |
|---|---|
| CC(=S)OC(=O)C(C)C | 0.00 |
| C/C=C(\OC)SC(C)=O | 0.84 |
| C/C=C(\OC)OC(C)=S | 1.34 |
| C=C(S)O/C(=C/C)OC | 1.90 |

| isomer | energy |
|---|---|
| C[C@@H]1OC(=N)S[C@]1(C)S | 0.00 |
| CC(=O)C(C)(S)SC=N | 0.51 |
| C[C@@H]1ON=CS[C@]1(C)S | 1.68 |
| C=CC(C)(S)S/C=N\O | 2.29 |
| C=CC(C)(S)SCN=O | 3.06 |
| CC1ON=C[SH+]C1(C)[S-] | 3.75 |

| isomer | energy |
|---|---|
| CC(=O)N/C=C/C(=O)CBr | 0.00 |
| CC(=O)/N=C\CC(=O)CBr | 0.49 |
| CC(=O)/N=C/CC(=O)CBr | 0.49 |
| C=C(O)N/C=C/C(=O)CBr | 0.96 |

| isomer | energy |
|---|---|
| CC/C=C/C(=O)/C=C\F | 0.00 |
| O=C(/C=C\F)CC1CC1 | 0.37 |
| OC(=C=CF)CC1CC1 | 1.48 |

| isomer | energy |
|---|---|
| N#CC(O)(C=O)CS | 0.00 |
| N#CC(O)(S)CC=O | 0.10 |
| N#CC(S)(C=O)CO | 0.11 |
| N=C1SCC1(O)C=O | 0.16 |
| O=CC1(O)[C]NSC1 | 1.71 |

| isomer | energy |
|---|---|
| C=C(PO)/C(C)=C(\C)C(N)=O | 0.00 |
| C/C(C(=N)O)=C(/C)C1CP1O | 0.26 |
| C=C(PO)/C(C)=C(\C)C(=N)O | 0.47 |
| C=C(C(=N)O)/C(C)=C(\C)PO | 0.53 |
| C=C1P(O)[C@@]1(C)[C@@H](C)C(=N)O | 0.68 |
| C/C(C(=N)O)=C(/C)C1(C)OP1 | 0.87 |
| C=C(PO)[C@@H](C)[C@@]1(C)OC1=N | 1.41 |

| isomer | energy |
|---|---|
| CC1=CC(=O)CC(F)O1 | 0.00 |
| CC1=CC(=O)C(CF)O1 | 0.28 |
| CC(=O)/C=C(O)/C=C/F | 0.41 |
| C/C(O)=C/C(=O)/C=C/F | 0.42 |
| C=C1CC(=O)CC(F)O1 | 0.55 |
| CC(=O)CC(=O)/C=C/F | 0.61 |
| C=C1CC(=O)C(CF)O1 | 0.83 |
| C=C(C)OC(F)C=C=O | 1.49 |
| CC(=O)CC(O)=C=CF | 1.78 |
| C=C1CC(O)(/C=C/F)O1 | 1.79 |
| C[C@@]12CC(=C[C@@H](F)O1)O2 | 3.34 |

| isomer | energy |
|---|---|
| CC(=O)/C=C\C(F)F | 0.00 |
| C/C(O)=C/C=C(F)F | 0.36 |
| C=C(O)/C=C\C(F)F | 0.39 |
| O=C1CC1CC(F)F | 0.95 |